Easiest reactions found, calculated (electronic energies, gas phase; reactants and products apart; closed-shell steps only; from a machine-learned potential)

# O/C=C/Br

| product | barrier (kcal/mol) | reaction energy (kcal/mol) |
|---|---|---|
| O=CCBr | 58.9 ± 0.3 | -9.4 ± 0.3 |
| C#CBr.O | 79.8 ± 0.3 | +33.6 ± 0.3 |
| O=C=CBr.[H][H] | 92.6 ± 0.3 | +31.0 ± 0.3 |

# C=CC=C.O/C=C\O

| product | barrier (kcal/mol) | reaction energy (kcal/mol) |
|---|---|---|
| C=C[C@H](C)[C@H](O)C=O | 23.3 ± 0.3 | -31.1 ± 0.3 |
| O[C@H]1CC=CC[C@H]1O | 27.0 ± 0.3 | -43.9 ± 0.3 |
| C=CCCC(O)C=O | 28.6 ± 0.3 | -29.9 ± 0.3 |

# C=CO.FB(F)F

| product | barrier (kcal/mol) | reaction energy (kcal/mol) |
|---|---|---|
| C=COB(F)F.F | 20.8 ± 0.5 | +4.6 ± 0.5 |
| OC(F)CB(F)F | 23.1 ± 0.5 | +10.6 ± 0.5 |
| F.O/C=C\B(F)F | 41.5 ± 0.5 | +22.1 ± 0.5 |
| OC(CF)B(F)F | 44.4 ± 0.5 | +25.2 ± 0.5 |
| C/C=[O+]\[B-](F)(F)F | 56.5 ± 0.5 | -19.6 ± 0.5 |

# BO.CS/C=C/O

| product | barrier (kcal/mol) | reaction energy (kcal/mol) |
|---|---|---|
| CSC(BO)CO | 11.5 ± 0.5 | -31.2 ± 0.5 |
| CSCC(O)BO | 19.9 ± 0.5 | -28.9 ± 0.5 |
| CS/C=C/OBO.[H][H] | 27.2 ± 0.5 | -27.5 ± 0.5 |
| BOC(O)CSC | 45.2 ± 0.5 | -18.4 ± 0.5 |

# C=CO.CP(C)C

| product | barrier (kcal/mol) | reaction energy (kcal/mol) |
|---|---|---|
| C.C=COP(C)C | 73.7 ± 0.5 | -9.9 ± 0.5 |
| CC(O)CP(C)C | 83.4 ± 2.1 | -22.9 ± 0.5 |

# C=C1CNCCC1(Cl)/N=C\F

| product | barrier (kcal/mol) | reaction energy (kcal/mol) |
|---|---|---|
| C=C1CNCC=C1/N=C\F.Cl | 42.9 ± 0.8 | +12.3 ± 0.8 |
| F.[C-]#[N+]C1(Cl)CCNCC1=C | 52.8 ± 0.8 | +16.9 ± 0.8 |
| C=C(C)C(Cl)(CC=N)/N=C\F | 58.4 ± 0.8 | +9.9 ± 0.8 |
| C#CCNCC/C(Cl)=N\CF | 73.6 ± 0.8 | +35.5 ± 0.8 |
| C[C@]12CN1CC[C@]2(Cl)/N=C\F | 86.7 ± 0.8 | +8.7 ± 0.8 |
| C=CC(Cl)(CCN=C)/N=C\F | 99.5 ± 2.1 | +20.2 ± 0.8 |
| C=NCC(=C)C(C)(Cl)/N=C\F | 118.5 ± 0.8 | +17.6 ± 0.8 |